Computed reactions, easiest found (gas phase, electronic energies; reactants and products apart; closed-shell steps only; from a machine-learned potential)

reactant: C/C=C(\OC)C(CO)PC
product: C=C/C(=C/C)OC.CPO
barrier: 58.8 ± 0.7 kcal/mol
reaction energy: 4.4 ± 0.7 kcal/mol

reactant: C/C=C(\OC)C(CO)PC
product: CPC(CO)C(=O)C(C)C
barrier: 77.0 ± 0.7 kcal/mol
reaction energy: -24.0 ± 0.7 kcal/mol

reactant: C/C=C(\OC)C(CO)PC
product: C/C=C(/CPC)OC.C=O
barrier: 92.0 ± 0.7 kcal/mol
reaction energy: 19.6 ± 0.7 kcal/mol

reactant: O=C=C1CN=C(O)C1
product: O=C=C1CNC(=O)C1
barrier: 41.3 ± 0.6 kcal/mol
reaction energy: -9.8 ± 0.6 kcal/mol

reactant: O=C=C1CN=C(O)C1
product: O=CC1=CN=C(O)C1
barrier: 69.3 ± 0.6 kcal/mol
reaction energy: -9.2 ± 0.6 kcal/mol

reactant: O=C=C1CN=C(O)C1
product: OC1=NC=CC1.[C-]#[O+]
barrier: 73.3 ± 0.6 kcal/mol
reaction energy: -2.8 ± 0.6 kcal/mol

reactant: O=C=C1CN=C(O)C1
product: C=NC(O)C=C=C=O
barrier: 81.9 ± 2.1 kcal/mol
reaction energy: 46.3 ± 0.6 kcal/mol

reactant: O=C=C1CN=C(O)C1
product: CC(=C=O)CN=C=O
barrier: 82.1 ± 0.6 kcal/mol
reaction energy: -1.0 ± 0.6 kcal/mol

reactant: O=C=C1CN=C(O)C1
product: O=CC12CC(=O)N1C2
barrier: 101.2 ± 0.6 kcal/mol
reaction energy: 26.8 ± 0.6 kcal/mol

reactant: CC(P)S/C(O)=C\Br
product: CC=P.OC(=S)CBr
barrier: 33.8 ± 0.6 kcal/mol
reaction energy: 6.7 ± 0.6 kcal/mol

reactant: CC(P)S/C(O)=C\Br
product: CC(P)S.O=C=CBr
barrier: 45.1 ± 0.6 kcal/mol
reaction energy: 20.6 ± 0.6 kcal/mol

reactant: CC(P)S/C(O)=C\Br
product: C=CP.OC(=S)CBr
barrier: 45.3 ± 0.6 kcal/mol
reaction energy: 9.4 ± 0.6 kcal/mol

reactant: CC(P)S/C(O)=C\Br
product: CC(P)SC(=O)CBr
barrier: 47.3 ± 0.6 kcal/mol
reaction energy: -19.4 ± 0.6 kcal/mol

reactant: CC(P)S/C(O)=C\Br
product: CC=P.O/C(S)=C/Br
barrier: 61.6 ± 0.6 kcal/mol
reaction energy: 23.0 ± 0.6 kcal/mol

reactant: CC(P)S/C(O)=C\Br
product: C=CP.O/C(S)=C/Br
barrier: 65.1 ± 2.1 kcal/mol
reaction energy: 25.7 ± 0.6 kcal/mol

reactant: CC(P)S/C(O)=C\Br
product: C[C@@H]1P[C@H](Br)[C]S1.O
barrier: 65.5 ± 0.6 kcal/mol
reaction energy: 28.4 ± 0.6 kcal/mol

reactant: C=C(S[SiH3])C1CC1
product: C=C(S)[C@@H]1C[C@@H]1[SiH3]
barrier: 68.4 ± 0.5 kcal/mol
reaction energy: 13.7 ± 0.5 kcal/mol

reactant: C=C(S[SiH3])C1CC1
product: C=CC1CC1.[SiH2]=S
barrier: 75.2 ± 0.6 kcal/mol
reaction energy: 18.3 ± 0.5 kcal/mol

reactant: C=C(S[SiH3])C1CC1
product: C=C/C=C(\C)S[SiH3]
barrier: 83.7 ± 2.1 kcal/mol
reaction energy: -9.8 ± 0.5 kcal/mol

reactant: NOP(F)C#CC(=O)C=O
product: NP(=O)(F)C#CC(=O)C=O
barrier: 46.8 ± 2.2 kcal/mol
reaction energy: -74.8 ± 0.7 kcal/mol

reactant: NOP(F)C#CC(=O)C=O
product: N=O.O=CC(=O)C=C=PF
barrier: 58.2 ± 0.7 kcal/mol
reaction energy: 44.4 ± 0.7 kcal/mol

reactant: CC1(C)OC1=[NH2+]
product: CC(C)(N)C#[O+]
barrier: 21.4 ± 0.4 kcal/mol
reaction energy: 0.4 ± 0.4 kcal/mol

reactant: CC1(C)OC1=[NH2+]
product: C=C(C)C(=[NH2+])O
barrier: 22.2 ± 0.4 kcal/mol
reaction energy: -25.1 ± 0.4 kcal/mol

reactant: CC1(C)OC1=[NH2+]
product: CC(C)=[O+][C]N
barrier: 44.1 ± 0.4 kcal/mol
reaction energy: 26.0 ± 0.4 kcal/mol

reactant: CC1(C)OC1=[NH2+]
product: CC(=[NH2+])C(C)=O
barrier: 77.3 ± 0.4 kcal/mol
reaction energy: -20.1 ± 0.4 kcal/mol

reactant: CCCC(C)=N.OCC1CSC1
product: C.CCCC(=N)OCC1CSC1
barrier: 85.7 ± 0.8 kcal/mol
reaction energy: -8.8 ± 0.8 kcal/mol

reactant: CCCC(C)=N.OCC1CSC1
product: CC(=N)OCC1CSC1.CCC
barrier: 91.6 ± 0.8 kcal/mol
reaction energy: -6.8 ± 0.8 kcal/mol

reactant: C[C@@H]1C(N)=CC[C@H]1F
product: CC1C=CC=C1N.F
barrier: 61.1 ± 0.6 kcal/mol
reaction energy: 12.1 ± 0.6 kcal/mol

reactant: C[C@@H]1C(N)=CC[C@H]1F
product: C[C@@H]1C(=N)CC[C@H]1F
barrier: 71.7 ± 0.6 kcal/mol
reaction energy: -1.9 ± 0.6 kcal/mol

reactant: C[C@@H]1C(N)=CC[C@H]1F
product: C.NC1=CC(F)C=C1
barrier: 82.3 ± 2.1 kcal/mol
reaction energy: 23.4 ± 0.6 kcal/mol

reactant: C[C@@H]1C(N)=CC[C@H]1F
product: C[C@H]1[C@]2(F)CC[C@]12N
barrier: 82.5 ± 0.7 kcal/mol
reaction energy: 36.3 ± 0.6 kcal/mol

reactant: C[C@@H]1C(N)=CC[C@H]1F
product: CCC(F)CC=C=N
barrier: 104.0 ± 0.6 kcal/mol
reaction energy: 23.5 ± 0.6 kcal/mol